Computed reactions, easiest found (gas phase, electronic energies; products apart; closed-shell steps only)

reaction, barrier, reaction energy (kJ/mol)
O=C(Br)C1CO1 >> O=C1OCC1Br  191 ± 2  -72 ± 2
O=C(Br)C1CO1 >> Br.O=C=C1CO1  226 ± 2  214 ± 2
O=C(Br)C1CO1 >> O=CCC(=O)Br  232 ± 9  -95 ± 2
O=C(Br)C1CO1 >> CC(=O)C(=O)Br  265 ± 9  -105 ± 2
O=C(Br)C1CO1 >> Br.[C-]#[O+].[C]1CO1  269 ± 2  266 ± 2
O=C(Br)C1CO1 >> O=C1COC1Br  304 ± 3  11 ± 2
O=C(Br)C1CO1 >> Br[C@@]12OC[C@@H]1O2  332 ± 2  138 ± 2
O=C(Br)C1CO1 >> O/C(Br)=C1\CO1  333 ± 2  125 ± 2
O=C(Oc1ccccc1)C1CO1 >> CC(=O)C(=O)Oc1ccccc1  275 ± 9  -102 ± 2
O=C(Oc1ccccc1)C1CO1 >> O=C=C1CO1.Oc1ccccc1  336 ± 2  238 ± 2